Computed barriers for different R in [R]CC(=N)O (loss of water) (gas phase, electronic energies; closed-shell steps only; lowest routes found)

R = tert-butyl: CC(C)(C)CC(=N)O → CC(C)(C)C=C=N.O

barrier, kcal/mol
N=C(O)C[SiH3] → N=C=C[SiH3].O: 77.3 ± 0.3
N=C(O)CC(F)(F)F → N=C=CC(F)(F)F.O: 79.8 ± 0.6
C[Si](C)(C)CC(=N)O → C[Si](C)(C)C=C=N.O: 80.1 ± 0.6
CP(C)CC(=N)O → CP(C)C=C=N.O: 80.8 ± 0.5
N=C(O)CS → N=C=CS.O: 81.0 ± 0.4
N=C(O)CC(F)F → N=C=CC(F)F.O: 81.1 ± 0.5
CSCC(=N)O → CSC=C=N.O: 81.6 ± 0.4
N=C(O)CB(O)O → N=C=CB(O)O.O: 81.6 ± 0.5
COCCC(=N)O → COCC=C=N.O: 82.5 ± 0.5
N=C(O)Cc1ccco1 → N=C=Cc1ccco1.O: 82.5 ± 0.6
CCCC(=N)O → CCC=C=N.O: 83.4 ± 0.4
C=CCC(=N)O → C=CC=C=N.O: 83.5 ± 0.4
N=C(O)CCO → N=C=CCO.O: 83.9 ± 0.4
N=C(O)CCl → N=C=CCl.O: 84.0 ± 0.4
CC#CCC(=N)O → CC#CC=C=N.O: 85.0 ± 0.5
CC(C)(C)CC(=N)O → CC(C)(C)C=C=N.O: 85.0 ± 0.6
CC(=N)O → C=C=N.O: 85.4 ± 0.3
N=C(O)CCCl → N=C=CCCl.O: 85.7 ± 0.5
CC(=O)NCC(=N)O → CC(=O)NC=C=N.O: 86.5 ± 0.6
N=C(O)CBr → N=C=CBr.O: 86.6 ± 0.3
CN(C)CC(=N)O → CN(C)C=C=N.O: 87.1 ± 0.5
N=C(O)CN → N=C=CN.O: 87.4 ± 0.3
CC(=O)CCC(=N)O → CC(=O)CC=C=N.O: 87.4 ± 0.6
CC(=O)OCC(=N)O → CC(=O)OC=C=N.O: 87.6 ± 0.6
COCC(=N)O → COC=C=N.O: 88.1 ± 0.4
N=C(O)COc1ccccc1 → N=C=COc1ccccc1.O: 88.3 ± 0.8
N=C(O)CCc1ccccc1 → N=C=CCc1ccccc1.O: 88.4 ± 0.8
N=C(O)CF → N=C=CF.O: 89.3 ± 0.4